Lowest calculated barriers found (gas phase, electronic energies; reactants and products apart)

From ClCC1=CCO1.N#CC(=O)SN1NO1

| product | barrier (kcal/mol) | reaction energy (kcal/mol) |
|---|---|---|
| N=C(C(=O)SN1NO1)C1CO/C1=C\Cl | 24.7 ± 1.0 | -22.1 ± 1.0 |


From COC(=C=C(C)O)C=C=O

| product | barrier (kcal/mol) | reaction energy (kcal/mol) |
|---|---|---|
| CO/C(C=C=O)=C/C(C)=O | 37.0 ± 0.4 | -30.4 ± 0.4 |
| C=O.CC(O)C#CC=C=O | 51.9 ± 0.4 | 20.1 ± 0.4 |
| COC1=C(C(C)=O)C1C=O | 60.7 ± 0.4 | 7.2 ± 0.4 |
| C=O.CC(O)=C=C=CC=O | 61.9 ± 0.4 | 18.0 ± 0.4 |
| C=C(O)/C=C(\C=C=O)OC | 63.3 ± 0.4 | -12.1 ± 0.4 |
| CC(O)=C=C=C=C=O.CO | 63.3 ± 0.4 | 32.3 ± 0.4 |
| COC1=C=C(O)CC(=O)C1 | 82.8 ± 0.4 | -5.7 ± 0.4 |


From N[C@H]1C[C@@H]1NF

| product | barrier (kcal/mol) | reaction energy (kcal/mol) |
|---|---|---|
| F.N=C/C=C/N | 26.9 ± 0.4 | -50.6 ± 0.4 |
| NCC/C=N\F | 62.2 ± 0.5 | -17.4 ± 0.4 |
| CC(C=N)NF | 62.7 ± 2.0 | -10.2 ± 0.4 |